Calculated reactions (gas phase, electronic energies; machine-learned potential)

CCC(Br)=C=C=S
→ CCC#CC(=S)Br: Ea = 40.5 ± 0.5 kcal/mol  ([1,3] shift of a group)
→ Br.CC=C=C=C=S: Ea = 45.1 ± 0.5 kcal/mol  (loss of hydrogen bromide)
→ C/C=C(/Br)C#CS: Ea = 57.9 ± 0.5 kcal/mol  ([1,5] hydrogen shift)
→ C=C.S=CC#CBr: Ea = 67.6 ± 0.5 kcal/mol  (loss of ethylene)
→ CC(Br)C=C=C=S: Ea = 78.5 ± 0.7 kcal/mol
→ SC#CC1(Br)CC1: Ea = 80.0 ± 0.6 kcal/mol
COC(F)=C=NCC(N)F
→ CO/C(F)=C1\[N-]CC(F)[NH2+]1: Ea = 23.9 ± 0.7 kcal/mol  (ring closure (ring of 5))
→ C=C(N)F.COC(F)C#N: Ea = 41.8 ± 0.8 kcal/mol
→ COC(F)=C=NCC=N.F: Ea = 44.4 ± 0.7 kcal/mol  (loss of hydrogen fluoride)
→ C/C(=N/CC(N)F)C(=O)F: Ea = 45.3 ± 2.1 kcal/mol  ([1,3] shift of a group)
→ C=N/C=C(\F)OC.N=CF: Ea = 48.3 ± 2.1 kcal/mol
→ COC(F)=C=N/C=C/N.F: Ea = 48.8 ± 0.7 kcal/mol  (loss of hydrogen fluoride)
CC12OCN=C1C(=O)CO2
→ C=C1OCN=C1C(=O)CO: Ea = 51.2 ± 0.7 kcal/mol
→ C=NC1(C)C(=O)COC1=O: Ea = 56.7 ± 0.7 kcal/mol
→ Cc1ocnc1C(=O)CO: Ea = 60.6 ± 0.7 kcal/mol
→ CC1=C(NC=O)C(=O)CO1: Ea = 60.9 ± 0.7 kcal/mol
→ CC12OC=C(O)C1=NCO2: Ea = 80.7 ± 0.7 kcal/mol  ([1,3] hydrogen shift)